[3+2] cycloaddition, calculated reaction energy and barrier (gas phase, no zero-point energy; relative to separate molecules; closed-shell steps only)

(reaction energy, barrier; kcal/mol)
C=[N+]=[N-].O=C=NCO | O=C1N=NCN1CO | -28.9 ± 0.6 | 32.5 ± 0.6
O=C=NCB(O)O.O=[N+]([O-])O | O=C1ON(O)ON1CB(O)O | 24.4 ± 0.8 | 56.1 ± 0.8
C=[O+][O-].CS(=O)(=O)CN=C=O | CS1(=O)(CN=C=O)OCOO1 | -5.0 ± 0.8 | 6.6 ± 0.8
C#[N+][O-].O=C=NCC=O | O=C=NCC1OC=NO1 | -35.7 ± 0.7 | 12.6 ± 0.6
C=CCCN=C=O.[N-]=[N+]=N | O=C=NCCC1CNN=N1 | -23.3 ± 0.7 | 22.1 ± 0.7
C#[N+][O-].CN=C=O | C/N=c1/ocno1 | -24.8 ± 0.5 | 28.1 ± 0.5
C=[O+][O-].O=C=NCF | O=C1COON1CF | -21.7 ± 0.6 | 25.5 ± 0.6
C=[O+][O-].N#CCCN=C=O | O=C=NCCC1=NCOO1 | -57.9 ± 0.7 | -1.3 ± 0.7
C#[N+][O-].CSCN=C=O | CSCn1cnoc1=O | -54.6 ± 0.6 | 24.8 ± 0.6
C=[O+][O-].O=C=NCF | O=C1OOCN1CF | -63.2 ± 0.6 | 2.4 ± 0.6
CCCN=C=O.O=[O+][O-] | CCCN1OOOC1=O | -17.9 ± 0.6 | 25.2 ± 0.6
C#[N+][O-].CN(C)CN=C=O | CN(C)C/N=c1/ocno1 | -23.9 ± 0.7 | 30.9 ± 0.7
COCN=C=O.[N-]=[N+]=N | COC/N=c1\[nH]nno1 | 11.9 ± 0.6 | 31.5 ± 0.6
C=CCN=C=O.O=[O+][O-] | O=C=NCC1COOO1 | -56.5 ± 1.9 | 6.5 ± 1.6